Partners for C[Si](C)(C)C1C=CCC1: lowest computed barriers found (gas phase, electronic energies; reactants and products apart; closed-shell steps only; from a machine-learned potential, ±0.8 kcal/mol)

barrier and reaction energy in kcal/mol
silane → C[Si](C)(C)[C@H]1CC[C@H]([SiH3])C1   51.7   -26.5
hydrazine → C.C[Si](C)(NN)C1C=CCC1   54.9   -14.3
hydroxyborane → C[Si](C)(C)[C@H]1CCC[C@@H]1BO   16.4   -28.8
phosphaethene → CPC1C=C([Si](C)(C)C)CC1   14.1   -33.1
methanethiol → CS[C@H]1CCC[C@H]1[Si](C)(C)C   42.5   -20.6
hydrogen chloride → C[Si](C)(C)[C@H]1CCC[C@H]1Cl   30.8   -17.8
hydrogen cyanide → C[Si](C)(C)C1=CC(C=N)CC1   34.5   -12.2
hydrogen fluoride → C[Si](C)(C)[C@H]1CCC[C@H]1F   40.6   -13.6
ozone → C[Si](C)(C)[C@H]1CC[C@H]2OOO[C@H]21   2.8   -61.4